Reactions found by calculation (gas phase, electronic energies; relative to separate molecules; machine-learned potential, ±0.8 kcal/mol)

O=NCCC[OH:3].S[CH:1]=[C:2]=C1CC1>>O=NCCC[O:3][CH:1](S)[CH:2]=C1CC1
broken O3–H4; formed C1–O3, C2–H4
energy change -28.2 kcal/mol; barrier 51.9 kcal/mol